Computed barriers and reaction energies (gas phase, electronic energies; reactants and products apart; closed-shell steps only; from a machine-learned potential)

C[C:1]1(N=O)[CH2:2][O:3][C:4]1=S → C[C:1](N=O)=[CH2:2].S=[C:4]=[O:3] (retro-[2+2] cycloaddition): broken C1–C4, C2–O3; Ea = 154 ± 3 kJ/mol   ΔE = -99 ± 2 kJ/mol

O=[N:3][C:2]1([CH3:1])COC1=S → O=[NH:3].S=C1OC[C:2]1=[CH2:1] (fragmentation): broken C1–H4, C2–N3; formed N3–H4; Ea = 196 ± 2 kJ/mol   ΔE = 123 ± 2 kJ/mol

C[C:1]1(N=[O:2])C(=S)O[CH2:3]1 → C[C:1]1=N[O:2][CH2:3]OC1=S ([1,3] shift of a group): broken C1–C3; formed O2–C3; Ea = 223 ± 9 kJ/mol   ΔE = -112 ± 2 kJ/mol


C[C@H]1N(C)C[C@@H:2]([CH3:1])[O:3]1 → CC(N(C)C[CH:2]=[CH2:1])[OH:3] (rearrangement): broken C1–H4, C2–O3; formed O3–H4; Ea = 283 ± 2 kJ/mol   ΔE = 55 ± 2 kJ/mol

C[C@@H]1CN(C)[C@H:1]([CH3:2])[O:3]1 → CC(CN(C)[CH:1]=[CH2:2])[OH:3] (rearrangement): broken C1–O3, C2–H4; formed O3–H4; Ea = 301 ± 2 kJ/mol   ΔE = 44 ± 2 kJ/mol

C[C@H]1N(C)[CH2:2][C@@H:1](C)[O:3]1 → CC(N(C)/[CH:2]=[CH:1]/C)[OH:3] (rearrangement): broken C1–O3, C2–H4; formed O3–H4; Ea = 356 ± 2 kJ/mol   ΔE = 29 ± 2 kJ/mol

C[C@H]1O[C@@H](C)[N:2]([CH3:3])[CH2:1]1 → CC(OC(C)[N:2]=[CH2:3])[CH3:1] (rearrangement): broken C1–N2, C3–H4; formed C1–H4; Ea = 375 ± 9 kJ/mol   ΔE = 42 ± 2 kJ/mol

CN1C[C@@H:1](C)[O:3][C@H:2]1C → CN(C[CH2:1]C)[C:2](C)=[O:3] (rearrangement): broken C1–O3, C2–H4; formed C1–H4; Ea = 433 ± 9 kJ/mol   ΔE = -71 ± 2 kJ/mol


C=[C:1]1C=C[O:2][CH2:3][O:4]1 → C=[C:1]=CC=[O:2].[CH2:3]=[O:4] (retro-[4+2] cycloaddition): broken C1–O4, O2–C3; Ea = 234 ± 1 kJ/mol   ΔE = 149 ± 1 kJ/mol

C1=C[C:2](=[CH2:1])[O:3]CO1 → C(=C/[C:2]#[CH:1])/OC[OH:3] (rearrangement): broken C1–H4, C2–O3; formed O3–H4; Ea = 356 ± 1 kJ/mol   ΔE = 118 ± 1 kJ/mol


CC1=C[C:1](C)(F)[CH2:2]1 → CC(/C=[C:1](\C)F)=[CH2:2] (ring opening): broken C1–C2; Ea = 149 ± 2 kJ/mol   ΔE = -21 ± 2 kJ/mol

C[C:2]1([F:3])C=C([CH3:1])C1 → C[C:2]1=CC(=[CH2:1])C1.[FH:3] (loss of hydrogen fluoride): broken C1–H4, C2–F3; formed F3–H4; Ea = 241 ± 2 kJ/mol   ΔE = 70 ± 2 kJ/mol

CC1(F)C=[C:2]([CH3:1])[CH2:3]1 → CC(F)(C=[C:2]=[CH2:1])[CH3:3] (rearrangement): broken C1–H4, C2–C3; formed C3–H4; Ea = 332 ± 9 kJ/mol   ΔE = 28 ± 2 kJ/mol


CN(C(C)(F)C[NH2:2])[BH:1]C → CN1C(C)(F)C[NH2+:2][BH-:1]1C (ring closure (ring of 5)): formed B1–N2; Ea = 27 ± 3 kJ/mol   ΔE = -32 ± 3 kJ/mol

CN([BH:1]C)[C:2](C)(CN)[F:3] → C/[N+]([BH-:1](C)[F:3])=[C:2](\C)CN ([1,3] shift of a group): broken C2–F3; formed B1–F3; Ea = 94 ± 3 kJ/mol   ΔE = -65 ± 3 kJ/mol

CBN(C)[C:1](CN)([CH3:2])[F:3] → CBN(C)[C:1](CN)=[CH2:2].[FH:3] (loss of hydrogen fluoride): broken C1–F3, C2–H4; formed F3–H4; Ea = 187 ± 3 kJ/mol   ΔE = 65 ± 3 kJ/mol

CB[N:1]([CH3:2])[C:3](C)(CN)[F:4] → CB/[N:1]=[C:3](/C)CN.[CH3:2][F:4] (loss of fluoromethane): broken N1–C2, C3–F4; formed C2–F4; Ea = 386 ± 3 kJ/mol   ΔE = 99 ± 3 kJ/mol


CO[SiH](C)[SH:3].SC(C(Cl)=[CH2:1])=[O:2] → CO[SiH](C)[S:3][CH2:1]/C(Cl)=C(/S)[OH:2] (addition): broken S3–H4; formed C1–S3, O2–H4; Ea = 101 ± 3 kJ/mol   ΔE = -27 ± 3 kJ/mol

CO[SiH:3](C)S.SC(C(Cl)=[CH2:1])=[O:2] → CO[Si:3](C)(S)[O:2]/C(S)=C(/Cl)[CH3:1] (addition): broken Si3–H4; formed C1–H4, O2–Si3; Ea = 107 ± 3 kJ/mol   ΔE = -182 ± 3 kJ/mol

C=C(Cl)[C:1](S)=[O:2].CO[SiH](C)[SH:3] → C=C(Cl)[C@@:1](S)([OH:2])[S:3][Si@@H](C)OC (addition): broken S3–H4; formed C1–S3, O2–H4; Ea = 153 ± 3 kJ/mol   ΔE = 11 ± 3 kJ/mol

C=C(Cl)[C:1](=O)[SH:2].CO[SiH](C)[SH:3] → C=C(Cl)[C:1](=O)[S:3][SiH](C)OC.[SH2:2] (exchange): broken C1–S2, S3–H4; formed C1–S3, S2–H4; Ea = 180 ± 3 kJ/mol   ΔE = 3 ± 3 kJ/mol

CO[SiH:3](C)S.SC(C(Cl)=[CH2:1])=[O:2] → CO[Si:3](C)(S)[CH2:1]/C(Cl)=C(/S)[OH:2] (addition): broken Si3–H4; formed C1–Si3, O2–H4; Ea = 183 ± 3 kJ/mol   ΔE = -84 ± 3 kJ/mol

CO[SiH](C)[SH:3].O=C(S)[C:2](Cl)=[CH2:1] → CO[Si@H](C)[S:3][CH2:1][C@@H:2](Cl)C(=O)S (addition): broken S3–H4; formed C1–S3, C2–H4; Ea = 213 ± 3 kJ/mol   ΔE = -70 ± 3 kJ/mol


COC[C:1]1(CF)[CH2:2][PH:3][S:4]1 → COC[C:1](CF)=[CH2:2].[PH:3]=[S:4] (retro-[2+2] cycloaddition): broken C1–S4, C2–P3; Ea = 179 ± 3 kJ/mol   ΔE = 125 ± 3 kJ/mol

COC[C:1]1(CF)[CH2:2][PH:3][S:4]1 → COC[C:1](CF)=[S:4].[CH2:2]=[PH:3] (retro-[2+2] cycloaddition): broken C1–C2, P3–S4; Ea = 294 ± 9 kJ/mol   ΔE = 197 ± 3 kJ/mol


CCCC([SiH3])[O:1][N:2]=[NH:3] → CCCC([SiH3])[OH:1].[N:2]#[N:3] (loss of nitrogen): broken O1–N2, N3–H4; formed O1–H4; Ea = 87 ± 2 kJ/mol   ΔE = -290 ± 2 kJ/mol

CCC[CH:1]([SiH3:2])[O:3]N=N → CCC[CH2:1][SiH2:2][O:3]N=N (rearrangement): broken C1–O3, Si2–H4; formed C1–H4, Si2–O3; Ea = 243 ± 2 kJ/mol   ΔE = -164 ± 2 kJ/mol


CC/[C:1](CO)=C(/F)S[NH2:2] → CC[CH:1](CO)C(F)=S=[NH:2] ([1,4] hydrogen shift): broken N2–H3; formed C1–H3; Ea = 219 ± 3 kJ/mol   ΔE = 94 ± 3 kJ/mol

CC/C(CO)=[C:1](/F)[S:2][NH2:3] → CC/C(CO)=[C:1](/F)[NH2+:3][S-:2] ([1,2] shift of a group): broken C1–S2; formed C1–N3; Ea = 273 ± 3 kJ/mol   ΔE = 100 ± 3 kJ/mol

CC/[C:1]([CH2:2][OH:3])=[C:4](/F)SN → CC[C@H:1]([CH:2]=[O:3])[C@@H:4](F)SN (rearrangement): broken C2–H5, O3–H6; formed C1–H5, C4–H6; Ea = 341 ± 3 kJ/mol   ΔE = -45 ± 3 kJ/mol


C/C(=[CH:1]\C)[CH:2](C)[CH2:3][CH2:4]Cl → C/C([CH2:1]C)=[CH:2]\C.Cl[CH:4]=[CH2:3] (fragmentation): broken C2–C3, C4–H5; formed C1–H5; Ea = 248 ± 3 kJ/mol   ΔE = 112 ± 3 kJ/mol

C/C(=[CH:1]\C)[CH:2](C)[CH2:3][CH2:4]Cl → C/C([CH2:1]C)=[CH:2]/C.Cl[CH:4]=[CH2:3] (fragmentation): broken C2–C3, C4–H5; formed C1–H5; Ea = 256 ± 3 kJ/mol   ΔE = 112 ± 3 kJ/mol

C/C=C(\C)C(C)[CH2:1][CH2:2][Cl:3] → C/C=C(\C)C(C)[CH:1]=[CH2:2].[ClH:3] (loss of hydrogen chloride): broken C1–H4, C2–Cl3; formed Cl3–H4; Ea = 259 ± 3 kJ/mol   ΔE = 83 ± 3 kJ/mol


C[N:1]1C(=[S:3])[NH:2]1 → C[N:1]1C(=[NH:2])[S:3]1 ([1,3] shift of a group): broken N1–N2; formed N1–S3; Ea = 74 ± 8 kJ/mol   ΔE = -65 ± 1 kJ/mol

C[N:1]1C(=S)[NH:2]1 → C[NH+:1]1C([S-])=[N:2]1 ([1,2] hydrogen shift): broken N2–H3; formed N1–H3; Ea = 149 ± 2 kJ/mol   ΔE = -7 ± 2 kJ/mol


C[C:1](O)([F:2])[BH:3]O → C[C:1](=[OH+])[BH-:3](O)[F:2] ([1,2] shift of a group): broken C1–F2; formed F2–B3; Ea = 56 ± 2 kJ/mol   ΔE = 31 ± 2 kJ/mol

CC(F)([OH:1])[BH:2]O → CC1(F)[O:1][B:2]1O.[H:3][H:4] (loss of hydrogen): broken O1–H3, B2–H4; formed O1–B2, H3–H4; Ea = 227 ± 2 kJ/mol   ΔE = 79 ± 2 kJ/mol

OB[C:2](F)([CH3:1])[OH:3] → OB[C:2](F)=[CH2:1].[OH2:3] (loss of water): broken C1–H4, C2–O3; formed O3–H4; Ea = 288 ± 2 kJ/mol   ΔE = 69 ± 2 kJ/mol